Computed reactions, easiest found (electronic energies, gas phase; reactants and products apart; closed-shell steps only; machine-learned potential)

# O=C(SCF)C1(CF)BO1
1. C=C(OBF)C(=O)SCF; ΔE = -247 ± 3 kJ/mol, barrier 83 ± 3 kJ/mol
2. O=C(SCF)/C(BO)=C\F; ΔE = -114 ± 3 kJ/mol, barrier 223 ± 3 kJ/mol
3. O=C(SCF)/C(BO)=C/F; ΔE = -119 ± 3 kJ/mol, barrier 227 ± 3 kJ/mol
4. FCOC(=S)C1(CF)BO1; ΔE = +38 ± 3 kJ/mol, barrier 253 ± 3 kJ/mol
5. C=S.O=C(F)C1(CF)BO1; ΔE = +80 ± 3 kJ/mol, barrier 257 ± 3 kJ/mol

# OBCO
1. [OH2+][BH-]1CO1; ΔE = +148 ± 1 kJ/mol, barrier 189 ± 1 kJ/mol
2. OB1CO1.[H][H]; ΔE = +77 ± 1 kJ/mol, barrier 229 ± 1 kJ/mol
3. CB(O)O; ΔE = -218 ± 1 kJ/mol, barrier 250 ± 1 kJ/mol
4. O=BCO.[H][H]; ΔE = +88 ± 1 kJ/mol, barrier 275 ± 1 kJ/mol

# C[C@@H]1C=NC[C@@]1(C)F
1. CC1=C(C)CN=C1.F; ΔE = +32 ± 2 kJ/mol, barrier 230 ± 2 kJ/mol
2. CC1=CN=CC1C.F; ΔE = +51 ± 2 kJ/mol, barrier 245 ± 2 kJ/mol
3. C=C1CN=CC1C.F; ΔE = +74 ± 2 kJ/mol, barrier 246 ± 2 kJ/mol
4. C[C@@H]1[C]NC[C@@]1(C)F; ΔE = +140 ± 2 kJ/mol, barrier 336 ± 2 kJ/mol

# N/C=N\OCCN
1. C=CN.NCN=O; ΔE = +151 ± 2 kJ/mol, barrier 284 ± 2 kJ/mol

# C=C1C(Cl)=[S+]C[Si-]1CN
1. C=C(C(=S)Cl)[Si](=C)CN; ΔE = -34 ± 9 kJ/mol, barrier 95 ± 9 kJ/mol
2. C=C1C(Cl)SC/[Si]1=C\N; ΔE = -78 ± 9 kJ/mol, barrier 107 ± 9 kJ/mol
3. CC1=C(Cl)SC/[Si]1=C\N; ΔE = -106 ± 9 kJ/mol, barrier 127 ± 9 kJ/mol
4. C=C1C(Cl)SC=[Si]1CN; ΔE = -57 ± 9 kJ/mol, barrier 212 ± 9 kJ/mol

# BrSC1C=C1.N=CC(Cl)CS
1. SC/C(Cl)=C\N[C@@H]1C[C@H]1SBr; ΔE = -174 ± 3 kJ/mol, barrier 131 ± 3 kJ/mol
2. N=C[C@@H](Cl)C[C@H]1[C@@H](S)[C@@H]1SBr; ΔE = -207 ± 3 kJ/mol, barrier 278 ± 9 kJ/mol

# CC#CC(=O)C(F)=C=O
1. CC#CC1=C(F)C(=O)O1; ΔE = +24 ± 3 kJ/mol, barrier 50 ± 3 kJ/mol
2. CC(=C=C=O)OC#CF; ΔE = +192 ± 3 kJ/mol, barrier 243 ± 3 kJ/mol
3. CC1=C2OC2=C(F)C1=O; ΔE = +248 ± 3 kJ/mol, barrier 302 ± 3 kJ/mol
4. C=C=C=C=O.O=C=CF; ΔE = +169 ± 3 kJ/mol, barrier 315 ± 3 kJ/mol

# CNSC(F)=S.O=C1CN1CCl
1. CNSC1(F)C/C(=N/CCl)OS1; ΔE = -117 ± 4 kJ/mol, barrier 197 ± 4 kJ/mol

# C=C(O)[C@@H](C)[C@@H](C)O
1. C/C=C(/C)O.CC=O; ΔE = +59 ± 1 kJ/mol, barrier 167 ± 1 kJ/mol
2. CC(=O)[C@@H](C)[C@@H](C)O; ΔE = -50 ± 1 kJ/mol, barrier 245 ± 2 kJ/mol
3. C[C@H]1O[C@@](C)(O)[C@H]1C; ΔE = +5 ± 1 kJ/mol, barrier 253 ± 1 kJ/mol
4. C=CC(C)C(=C)O.O; ΔE = +71 ± 1 kJ/mol, barrier 299 ± 1 kJ/mol
5. C=C(O)CC.CC=O; ΔE = +64 ± 1 kJ/mol, barrier 380 ± 1 kJ/mol
6. C[C@H]1[C@H](O)C[C@@]1(C)O; ΔE = +25 ± 1 kJ/mol, barrier 401 ± 9 kJ/mol

# CC(C[SiH3])N1CC1
1. C/C=C/[SiH3].C1CN1; ΔE = +90 ± 2 kJ/mol, barrier 272 ± 2 kJ/mol
2. CC/N=C(\C)C[SiH3]; ΔE = -84 ± 2 kJ/mol, barrier 292 ± 9 kJ/mol
3. CC/N=C(/C)C[SiH3]; ΔE = -85 ± 2 kJ/mol, barrier 294 ± 9 kJ/mol
4. CC(C)N1CC1[SiH3]; ΔE = -5 ± 2 kJ/mol, barrier 389 ± 2 kJ/mol
5. C=CN1CC1.C[SiH3]; ΔE = +94 ± 2 kJ/mol, barrier 398 ± 2 kJ/mol

# C=COC1=CC(Br)CC1
1. Br.C=COC1=CCC=C1; ΔE = +84 ± 3 kJ/mol, barrier 125 ± 3 kJ/mol
2. C#C.O=C1CCC(Br)C1; ΔE = +92 ± 3 kJ/mol, barrier 259 ± 3 kJ/mol
3. C/C=[O+]\[C-]1C=C(Br)CC1; ΔE = +191 ± 9 kJ/mol, barrier 316 ± 3 kJ/mol
4. C[C@@H]1O[C@]12C=C(Br)CC2; ΔE = +16 ± 3 kJ/mol, barrier 323 ± 3 kJ/mol
5. C#C.OC1=CC(Br)CC1; ΔE = +133 ± 3 kJ/mol, barrier 354 ± 3 kJ/mol